Calculated reactions (electronic energies, gas phase; relative to separate molecules; closed-shell steps only; from a machine-learned potential)

reaction, barrier (kcal/mol)
C=C/C(BCC)=C/Cl>>C#CC=C.CCBCl  29 ± 1
C=C/C(BCC)=C/Cl>>CCBC1=CCC1Cl  35 ± 1
C=C/C(BCC)=C/Cl>>CCB1/C(=C\Cl)C1C  36 ± 1
C=C/C(BCC)=C/Cl>>C/C=C1\B(CC)C1Cl  69 ± 2
C=CC(S)C=S.NC(O)C[SiH3]>>C=C[C@H](S)CS[SiH2]C[C@H](N)O  22 ± 1
C=CC(S)C=S.NC(O)C[SiH3]>>C=C[C@H](S)[C@H](S)O[C@@H](N)C[SiH3]  24 ± 1
C=CC(S)C=S.NC(O)C[SiH3]>>C=CC(S)[CH-][SH+][SiH2]CC(N)O  34 ± 1
CC(=O)C(C)(CN=N)ON>>CC(=O)C1(C)CN=NO1.N  58 ± 2
CC(=O)C(C)(CN=N)ON>>C[C@]1(ON)CN=N[C@]1(C)O  67 ± 1
CC(=O)C(C)(CN=N)ON>>C[C@H]1ONN=C[C@]1(C)ON  88 ± 1
C=C1C=C(S)O1.C=C1CC1Cl>>C=C1OC(=S)[C@H]1C[C@@H]1C[C@@H]1Cl  16 ± 1
C=C=C(OC)N(C)C[SiH2]C>>C=C[C-](OC)[N+](=C)C[SiH2]C  36 ± 1
C=C=C(OC)N(C)C[SiH2]C>>C=O.CC#CN(C)C[SiH2]C  53 ± 1
C=C=C(OC)N(C)C[SiH2]C>>C=C=C(OC)N(C)[SiH](C)C  70 ± 1
CC[C@]1(C)SNC[C@@H]1N>>C=[NH+][S-].CC/C(C)=C\N  49 ± 1
CC[C@]1(C)SNC[C@@H]1N>>C=C(CC)C(N)CNS  73 ± 1
CC[C@]1(C)SNC[C@@H]1N>>CC[C-](C)[SH+]NCC=N  84 ± 1
CC[C@]1(C)SNC[C@@H]1N>>CCC(C)SNCC=N  99 ± 1
CCC(=N\C)/C(O)=C(/C)Br>>CC/C(=N\C)C(=O)C(C)Br  68 ± 1
CCC(=N\C)/C(O)=C(/C)Br>>C=C=C(O)/C(CC)=[NH+]/C.[Br-]  80 ± 1
CCC(=N\C)/C(O)=C(/C)Br>>CC/C=[N+](C)/C([O-])=C(/C)Br  107 ± 2
NCOC1CC1>>C=N.CCC=O  53 ± 1
NCOC1CC1>>C=N.OC1CC1  61 ± 1
NCOC1CC1>>C=CCOCN  69 ± 1
NCOC1CC1>>C=C(C)OCN  72 ± 2
NCOC1CC1>>C=O.NC1CC1  80 ± 1
NCOC1CC1>>C1CC1.NC=O  105 ± 1